Computed reactant, transition state and product (electronic energies, gas phase; ±2 kJ/mol)

C[C@@H](CN)[C@@H](O)[SiH2]N → C[C@H]1CN[Si@H](N)[C@@H]1O.[H][H] (loss of hydrogen)

22
reactant, positions in Å
C -1.87 -1.01 0.70
C -0.48 -0.67 0.17
C -0.43 -0.75 -1.36
N -1.22 0.32 -1.97
C -0.01 0.69 0.67
O 0.10 0.56 2.12
Si 1.68 1.26 0.09
N 2.79 0.00 0.48
H -2.18 -2.00 0.37
H -1.87 -0.99 1.79
H -2.60 -0.28 0.35
H 0.23 -1.42 0.54
H 0.60 -0.63 -1.69
H -0.75 -1.75 -1.66
H -1.06 0.34 -2.97
H -2.20 0.16 -1.83
H -0.78 1.43 0.43
H 0.17 1.44 2.49
H 1.91 2.54 0.81
H 1.81 1.53 -1.36
H 2.78 -0.35 1.42
H 3.72 0.02 0.11

22
transition state, 181 kJ/mol above the reactant
C -1.92 -1.31 0.95
C -0.57 -0.90 0.40
C -0.58 -0.79 -1.15
N -0.25 0.58 -1.58
C -0.07 0.43 1.00
O 0.60 0.09 2.23
Si 0.96 1.29 -0.37
N 2.41 0.43 -0.18
H -2.23 -2.29 0.58
H -1.89 -1.35 2.04
H -2.69 -0.59 0.66
H 0.17 -1.65 0.68
H 0.16 -1.46 -1.58
H -1.55 -1.07 -1.56
H 0.73 1.00 -2.23
H -1.06 1.16 -1.77
H -0.95 1.04 1.23
H 0.87 0.91 2.65
H 0.81 2.75 -0.15
H 1.60 1.66 -2.09
H 2.58 -0.06 0.68
H 3.22 0.57 -0.75

22
product, -35 kJ/mol relative to the reactant
C -1.84 -1.66 1.32
C -0.73 -0.96 0.56
C -1.06 -0.71 -0.91
N -0.05 0.21 -1.42
C -0.34 0.39 1.16
O 0.33 0.26 2.42
Si 0.67 1.18 -0.22
N 2.35 0.96 0.09
H -2.08 -2.63 0.88
H -1.55 -1.81 2.36
H -2.75 -1.05 1.30
H 0.17 -1.59 0.59
H -1.05 -1.65 -1.47
H -2.07 -0.29 -0.99
H 2.16 1.52 -3.18
H -0.04 0.37 -2.42
H -1.26 0.96 1.35
H 1.27 0.40 2.26
H 0.54 2.64 -0.39
H 1.88 2.12 -3.51
H 2.79 0.06 -0.03
H 3.00 1.71 -0.03

Bond lengths, start to saddle to product (Å; atoms in order): N4-H15 1.01, 1.24, 3.11; Si7-H20 1.48, 1.88, 3.63; N4-Si7 3.68, 1.85, 1.71; H15-H20 3.51, 1.11, 0.74